Calculated reactions, lowest barriers found (electronic energies, gas phase; products apart; closed-shell steps only)

product, barrier, reaction energy (kcal/mol)

C#C[C@@]1(C)C[C@@H](Cl)C1
CC1=C=CCC(Cl)C1	57.7 ± 2.1	2.8 ± 0.6
C#CC1(C)C=CC1.Cl	63.3 ± 0.6	24.6 ± 0.6
C=C1C[C@@]12C[C@@H](Cl)C2	105.1 ± 0.6	7.4 ± 0.6

O=C1CN[C@H](O)[C@]1(O)[C@H](O)Cl
O=CNC/C(O)=C(\O)C(O)Cl	46.4 ± 0.8	-1.9 ± 0.8
NCC(=O)[C@](O)(C=O)[C@H](O)Cl	58.1 ± 0.8	4.2 ± 0.8
O.O=C1CN=C[C@]1(O)[C@H](O)Cl	62.0 ± 0.8	13.3 ± 0.8
O[C@H]1N2C[C@@]2(O)[C@@]1(O)[C@H](O)Cl	84.5 ± 0.8	38.4 ± 0.8

CSC(O)=C=CNBN
CSC(=O)/C=C/NBN	30.0 ± 0.6	-39.8 ± 0.6
CS/C(O)=C\C=N\[BH-]=[NH2+]	47.2 ± 0.6	-10.1 ± 0.6
CS/C(O)=C\C=[NH+]\[BH-]=N	62.1 ± 0.6	21.1 ± 0.6
C/C(=C\NBN)C(O)=S	63.3 ± 0.6	-39.3 ± 0.6